Calculated start, saddle point and product (gas phase, electronic energies; from a machine-learned potential, ±0.4 kcal/mol)

O=Cc1ccc(O)cc1 → O=CC1=CCC(=O)C=C1 (hydrogen shift)

15
reactant, positions in Å
C -1.3 -0.2 -0.3
C -0.5 1.0 -0.5
C 0.9 1.0 -0.1
C 1.4 -0.2 0.4
C 0.6 -1.3 0.6
C -0.7 -1.3 0.3
C -1.1 2.2 -1.1
O -2.2 2.3 -1.4
O 1.1 -2.5 1.2
H -2.3 -0.2 -0.6
H 1.5 1.8 -0.3
H 2.5 -0.2 0.7
H -1.3 -2.2 0.4
H -0.4 3.0 -1.2
H 2.1 -2.3 1.4

15
transition state, 72.1 kcal/mol above the reactant
C -1.2 -0.3 -0.4
C -0.4 0.9 -0.4
C 0.9 0.9 -0.0
C 1.5 -0.4 0.4
C 0.6 -1.5 0.6
C -0.7 -1.5 0.0
C -1.0 2.2 -0.8
O -2.2 2.3 -1.1
O 1.1 -2.3 1.4
H -2.2 -0.2 -0.7
H 1.5 1.8 -0.1
H 2.4 -0.6 -0.0
H -1.3 -2.4 0.0
H -0.4 3.1 -0.7
H 1.8 -1.1 1.5

15
product, 19.1 kcal/mol relative to the reactant
C -1.2 -0.3 -0.4
C -0.4 0.9 -0.4
C 0.9 0.8 0.1
C 1.5 -0.4 0.5
C 0.6 -1.6 0.7
C -0.8 -1.5 0.1
C -1.0 2.1 -0.8
O -2.1 2.3 -1.3
O 1.0 -2.6 1.2
H -2.2 -0.2 -0.7
H 1.5 1.8 0.0
H 2.3 -0.7 -0.2
H -1.4 -2.4 0.2
H -0.3 3.0 -0.8
H 2.0 -0.3 1.5

Changing bonds at start, saddle and product (Å; atoms numbered as listed): O9–H15 0.96, 1.39, 2.60; C4–H15 2.44, 1.41, 1.09